Calculated reactions, lowest barriers found (gas phase, electronic energies; products apart; machine-learned potential)

{"reactant": "N#CC1ON=C(Cl)NO1", "reactions_kj_mol": [{"product": "N#CC=O.N=C(Cl)N=O", "barrier": 124, "reaction_energy": -18, "error": 3, "type": "retro-[4+2] cycloaddition"}, {"product": "N#CC(=O)ONC(=N)Cl", "barrier": 229, "reaction_energy": -207, "error": 9}, {"product": "N=C=CO/N=C(/Cl)N=O", "barrier": 270, "reaction_energy": 197, "error": 3}, {"product": "O=NC1(Cl)N=C=CON1", "barrier": 279, "reaction_energy": 264, "error": 3, "type": "[3,3] sigmatropic shift"}, {"product": "N#CC1ON=C(NCl)O1", "barrier": 307, "reaction_energy": -67, "error": 3}]}

---

{"reactant": "CC1=C(C(=O)Cl)C[BH2-][O+]1Cl", "reactions_kj_mol": [{"product": "C=C1/C(=C(\\O)Cl)C[BH2-][O+]1Cl", "barrier": 159, "reaction_energy": 87, "error": 3, "type": "[1,5] hydrogen shift"}]}

---

{"reactant": "CC#CO/C(CC)=N\\N", "reactions_kj_mol": [{"product": "CC=C=NN.CC=C=O", "barrier": 177, "reaction_energy": 25, "error": 3}, {"product": "CC#CO/C(=C/C)NN", "barrier": 306, "reaction_energy": 60, "error": 3, "type": "[1,3] hydrogen shift"}]}

---

{"reactant": "C[C@@]1(C#CCC(=O)S)N[C@H]1N", "reactions_kj_mol": [{"product": "C[C@@]1(C#CCC(O)=S)N[C@H]1N", "barrier": 143, "reaction_energy": 15, "error": 3, "type": "[1,3] hydrogen shift"}, {"product": "C=C=C[C@]1(C)N[C@H]1N.O=C=S", "barrier": 169, "reaction_energy": -28, "error": 3}, {"product": "CC(N)(C#CCC(=O)S)C=N", "barrier": 203, "reaction_energy": -46, "error": 3}, {"product": "CC1(C#CCC(=O)S)C=N1.N", "barrier": 251, "reaction_energy": 110, "error": 3, "type": "loss of ammonia"}, {"product": "C=C(C#CCC(=O)S)C(N)N", "barrier": 268, "reaction_energy": -40, "error": 3}, {"product": "C[C@@]1(c2ccc(S)o2)N[C@H]1N", "barrier": 279, "reaction_energy": -100, "error": 3}, {"product": "CC#C[C@]1(C)N[C@H]1N.O=C=S", "barrier": 313, "reaction_energy": -37, "error": 3}]}

---

{"reactant": "C/C=C(F)/C(C)=N\\N", "reactions_kj_mol": [{"product": "CC/C(F)=C(/C)N=N", "barrier": 132, "reaction_energy": 9, "error": 2, "type": "[1,5] hydrogen shift"}, {"product": "CC=C=C(C)N=N.F", "barrier": 201, "reaction_energy": 128, "error": 3, "type": "loss of hydrogen fluoride"}, {"product": "C=C(NN)/C(F)=C/C", "barrier": 275, "reaction_energy": 36, "error": 2, "type": "[1,3] hydrogen shift"}, {"product": "C/C=C(\\F)[C-](C)[NH+]=N", "barrier": 276, "reaction_energy": 76, "error": 2, "type": "[1,2] hydrogen shift"}]}

---

{"reactant": "S/C=C/C1(Br)CNO1", "reactions_kj_mol": [{"product": "SC(Br)/C=C1\\CNO1", "barrier": 120, "reaction_energy": 18, "error": 2, "type": "[1,3] shift of a group"}, {"product": "Br.S=C/C=C1\\CNO1", "barrier": 137, "reaction_energy": 50, "error": 2, "type": "loss of hydrogen bromide"}, {"product": "C=N.O=C(Br)/C=C/S", "barrier": 213, "reaction_energy": -155, "error": 9, "type": "retro-[2+2] cycloaddition"}, {"product": "ONC/C(Br)=C\\C=S", "barrier": 273, "reaction_energy": -32, "error": 2}]}